Lowest calculated barriers found (gas phase, no zero-point energy; products apart; closed-shell steps only; machine-learned potential)

Start: C[C@H](O)[C@]1(CBr)CO1
  C[C@H](O)[C@H](C=O)CBr   reaction energy -75 ± 2 kJ/mol   Ea = 257 ± 9 kJ/mol
Start: CC(C)=C(CCl)SC(=O)CN
  CC(C)(C(=O)CN)C(=S)CCl   reaction energy 33 ± 3 kJ/mol   Ea = 217 ± 4 kJ/mol  ([1,3] shift of a group)
  C=C(C)C(=S)CCl.NCC=O   reaction energy 134 ± 3 kJ/mol   Ea = 236 ± 4 kJ/mol
Start: CS[C@]1(C=O)C[C@H](C)CO1
  C=S.CC1CO/C(=C\O)C1   reaction energy 139 ± 3 kJ/mol   Ea = 181 ± 3 kJ/mol
  CS/C(=C/O)CC(C)C=O   reaction energy 25 ± 3 kJ/mol   Ea = 259 ± 3 kJ/mol
  COCC(C)CC(=S)C=O   reaction energy 67 ± 3 kJ/mol   Ea = 304 ± 3 kJ/mol
  CC1C[C]OC1.CS.[C-]#[O+]   reaction energy 263 ± 3 kJ/mol   Ea = 330 ± 3 kJ/mol
  C=C(C)CC(O)(C=O)SC   reaction energy 33 ± 3 kJ/mol   Ea = 345 ± 3 kJ/mol
Start: C[C@H]1C[C@@]12C[C@@]2(N)F
  C[C@H]1C[C@@]12CC2=N.F   reaction energy 97 ± 2 kJ/mol   Ea = 212 ± 2 kJ/mol  (loss of hydrogen fluoride)
  C[C@H]1C[C@H]1CC(=N)F   reaction energy -97 ± 2 kJ/mol   Ea = 273 ± 2 kJ/mol
Start: CC1NOCCC1=S
  CC(=N)C(=S)CCO   reaction energy -125 ± 2 kJ/mol   Ea = 249 ± 2 kJ/mol
  CC=N.S=C1CCO1   reaction energy -26 ± 2 kJ/mol   Ea = 253 ± 9 kJ/mol
  CC1=C([S-])CCO[NH2+]1   reaction energy 140 ± 2 kJ/mol   Ea = 289 ± 2 kJ/mol  ([1,2] hydrogen shift)
  CNC1OCCC1=S   reaction energy -109 ± 2 kJ/mol   Ea = 342 ± 2 kJ/mol
Start: CCC(O)CC(=O)COC(F)(F)F
  C=C(O)COC(F)(F)F.CCC=O   reaction energy 99 ± 4 kJ/mol   Ea = 176 ± 4 kJ/mol
  C/C=C\O.C=C(O)COC(F)(F)F   reaction energy 135 ± 4 kJ/mol   Ea = 246 ± 4 kJ/mol
  CC(=O)COC(F)(F)F.CCC=O   reaction energy 55 ± 4 kJ/mol   Ea = 291 ± 4 kJ/mol
  C/C=C/CC(=O)COC(F)(F)F.O   reaction energy 56 ± 4 kJ/mol   Ea = 293 ± 4 kJ/mol  (loss of water)
  CC.O=CCC(=O)COC(F)(F)F   reaction energy 65 ± 4 kJ/mol   Ea = 380 ± 4 kJ/mol  (loss of ethane)
  CCCC=O.O=CCOC(F)(F)F   reaction energy 89 ± 4 kJ/mol   Ea = 445 ± 9 kJ/mol